Computed reactions, easiest found (gas phase, electronic energies; from a machine-learned potential)

Reactant: C1=C2CCC=C2S1
Product: S=CC1=C=CCC1
Reaction energy: 159 ± 9 kJ/mol
Barrier: 179 ± 9 kJ/mol

Reactant: C1=C2CCC=C2S1
Product: C#CCCC=C=S
Reaction energy: 78 ± 2 kJ/mol
Barrier: 270 ± 2 kJ/mol

Reactant: C1=C2CCC=C2S1
Product: [C]1SC2=CCCC12
Reaction energy: 190 ± 2 kJ/mol
Barrier: 272 ± 2 kJ/mol

Reactant: C1=C2CCC=C2S1
Product: C1=CC2=C(C1)CS2
Reaction energy: -17 ± 2 kJ/mol
Barrier: 302 ± 2 kJ/mol